Calculated relative energies of isomers, kcal/mol (gas phase, electronic energies; best shapes found; ±0.6 kcal/mol)

C=C1[C@H](O)N=C[C@@]1(C)Br < C=C(C=O)C(C)(Br)C=N < C[C@@]1(Br)C=N[C@H]2O[C@]21C
0, 8, 9

CC1=NC=CCN1CO < C=C1N=CCCN1CO < C=C1N[C]CCN1CO
0, 6, 42

C[C@H]1C[C@@H](F)C(CS)=CO1 < CC[C@H]1OC=C(CS)[C@@H]1F < C/C=C/C(F)/C(=C\O)CS ≈ C/C=C/[C@H](F)[C@]1(CO)CS1
0, 4, 14, 14

CC1(C(=O)O)CCSC1 < C=C(CCS)C(=O)OC < CO/C(O)=C1\CCSC1 < C=C(CC=S)C(O)OC
0, 28, 41, 57

CC1(C)O[SiH2]CC1=S < C=C1SC1(C)CO[SiH3] < CC(C=O)C(=S)C[SiH3] < C=C(CO)C(=S)C[SiH3] < CC1(C(=S)C[SiH3])CO1 < CC1(/C(S)=C/[SiH3])CO1
0, 35, 39, 48, 57, 62

N[C@H]1C=C[C@@H](F)N1 < NC1C=C(F)CN1 < C=C(F)C/N=C\N < N=C/C=C(/F)CN < C=NC(N)/C=C/F
0, 8, 10, 14, 23

C/C=N\CC1CCC1=C(C)C ≈ C=CC(=C)C(C)(C)C(C)N=C < C=NC(C)C(C)(C)C1=CCC1
0, 0, 5

O=C=C=C=NC=S < O=CC#CN=C=S < O=C=C=C1N=CS1 < [CH]SC(=C=O)C#N < OC1=C=C1N=C=S
0, 3, 14, 30, 39

CN(C)C(C=O)CO < C=NC(CCO)OC < CO[C@H]1[C@H](CO)N1C
0, 4, 20

C=N[SiH2]C(=O)C=N < O=C1CNCN=[SiH]1 < C=N[SiH2]C(O)=C=N < C=N/[SiH]=C(\[O-])C=[NH2+] < C=N/[SiH]=C(/O)C=N
0, 9, 15, 23, 25